Computed activation energies (gas phase, electronic energies; relative to separate molecules; closed-shell steps only)

Reactions of CSC(N)(Cl)C(F)=C(C)C
→ C=C(C)/C(F)=C(/N)SC.Cl: barrier 26 ± 1 kcal/mol  (loss of hydrogen chloride)
→ CSC(C)(C)/C(F)=C(/N)Cl: barrier 46 ± 1 kcal/mol  ([1,3] shift of a group)
→ CC(C)=C(F)C(=N)Cl.CS: barrier 50 ± 2 kcal/mol  (loss of methanethiol)
Reactions of CCC[C@](CC)(SC)[C@H](O)F
→ CCCC(C=O)(CC)SC.F: barrier 44 ± 1 kcal/mol  (loss of hydrogen fluoride)
→ CCCC(CC)SC.O=CF: barrier 89 ± 1 kcal/mol
Reactions of CSNOCCCCl
→ CSN.O=CCCCl: barrier 41 ± 2 kcal/mol
→ C=S.NOCCCCl: barrier 59 ± 1 kcal/mol
→ C=CCONSC.Cl: barrier 64 ± 1 kcal/mol  (loss of hydrogen chloride)
→ C=CCCl.CSNO: barrier 70 ± 1 kcal/mol
→ COCCCCl.N=S: barrier 87 ± 1 kcal/mol
Reactions of C=C1[C@H]2C[C@]1([C@H](O)Cl)C[C@@H]2F
→ C=C1[C@H]2C[C@]1(C=O)C[C@@H]2F.Cl: barrier 33 ± 1 kcal/mol  (loss of hydrogen chloride)
→ C=C1[C@@H]2C=C[C@@]1([C@H](O)Cl)C2.F: barrier 70 ± 1 kcal/mol  (loss of hydrogen fluoride)
→ C=C1[C@H]2C[C@H](F)[C@@H]1C2.O=CCl: barrier 92 ± 1 kcal/mol
Reactions of CC(C)[C@H]1C[C@H]1CCO
→ CC(C)C/C=C\CCO: barrier 71 ± 2 kcal/mol
→ C=O.CC(C)[C@H]1C[C@H]1C: barrier 89 ± 2 kcal/mol  (loss of formaldehyde)
Reactions of CC(=O)OCC(N)C=O
→ C=C(N)C=O.CC(=O)O: barrier 45 ± 1 kcal/mol  (loss of acetic acid)
→ CC(=O)OC[C@H]1N[C@H]1O: barrier 62 ± 1 kcal/mol
→ CC(=O)OCC=N.[C-]#[O+].[H][H]: barrier 74 ± 1 kcal/mol
→ C=C=O.NC(C=O)CO: barrier 77 ± 1 kcal/mol  (loss of ketene)
→ COC(C)=O.N=CC=O: barrier 108 ± 1 kcal/mol
Reactions of C=CC1CO1.[CH2-][S+](C)C
→ C[S+](C)CC/C=C/C[O-]: barrier 20 ± 1 kcal/mol
→ [CH2-][S+](C)CCCC1CO1: barrier 31 ± 1 kcal/mol  (addition)
→ C=CC(C[O-])C[S+](C)C: barrier 38 ± 1 kcal/mol
Reactions of C/C=C(\CO)N(C)C=C=NS
→ C/C=C(\CO)N(C)CC#[N+][S-]: barrier 36 ± 1 kcal/mol  ([1,4] hydrogen shift)
→ C/C=C1\COC(/C=N\S)N1C: barrier 50 ± 1 kcal/mol
→ C=CC(=C)N(C)C=C=NS.O: barrier 73 ± 1 kcal/mol  (loss of water)